Computed reactions, easiest found (gas phase, electronic energies; relative to separate molecules; from a machine-learned potential, ±0.7 kcal/mol)

{"reactant": "Br.O=C1C=C([SiH3])C(=O)O1", "reactions_kcal_mol": [{"product": "O=C1C=C([SiH3])C(O)(Br)O1", "barrier": 17.7, "reaction_energy": -0.3, "type": "addition"}, {"product": "O=C1OC(O)(Br)C=C1[SiH3]", "barrier": 18.6, "reaction_energy": -0.6, "type": "addition"}, {"product": "O=C(O)/C=C(/[SiH3])C(=O)Br", "barrier": 30.1, "reaction_energy": -0.8}, {"product": "O=C(Br)/C=C(/[SiH3])C(=O)O", "barrier": 31.0, "reaction_energy": 0.6}, {"product": "O=C1CC([SiH3])(Br)C(=O)O1", "barrier": 42.5, "reaction_energy": -12.8, "type": "addition"}, {"product": "O=C1OC(=O)[C@H](Br)[C@H]1[SiH3]", "barrier": 42.8, "reaction_energy": -13.1, "type": "addition"}]}